Computed barriers and reaction energies (gas phase, electronic energies; products apart; closed-shell steps only; from a machine-learned potential)

C[C@@H]1OCC[C@@:2]([CH2:1]C)([Br:3])O1 → CC1OCC/[C:2](=[CH:1]\C)O1.[BrH:3] (loss of hydrogen bromide): broken C1–H4, C2–Br3; formed Br3–H4; reaction energy +105 ± 3 kJ/mol, Ea = 162 ± 3 kJ/mol

CC[C@@]1(Br)CCO[C@@H:1]([CH3:2])[O:3]1 → CCC(Br)(CCO[CH:1]=[CH2:2])[OH:3] (rearrangement): broken C1–O3, C2–H4; formed O3–H4; reaction energy +72 ± 3 kJ/mol, Ea = 236 ± 3 kJ/mol

CC[C@@]1(Br)CC[O:1][C@@H:2]([CH3:3])O1 → CCC(Br)(CC[OH:1])O[CH:2]=[CH2:3] (rearrangement): broken O1–C2, C3–H4; formed O1–H4; reaction energy +105 ± 3 kJ/mol, Ea = 314 ± 3 kJ/mol

CC[C@@:1]1(Br)[CH2:2]CO[C@@H](C)[O:3]1 → CC/[C:1](Br)=[CH:2]\COC(C)[OH:3] (rearrangement): broken C1–O3, C2–H4; formed O3–H4; reaction energy +87 ± 3 kJ/mol, Ea = 371 ± 3 kJ/mol


CC(C)(CSC#[CH:1])[CH3:2] → CC1(C)CS[C][CH2:1][CH2:2]1 (rearrangement): broken C2–H3; formed C1–C2, C1–H3; reaction energy +34 ± 2 kJ/mol, Ea = 261 ± 2 kJ/mol

CC(C)(C)[CH2:3][S:2]C#[CH:1] → CC(C)(C)[CH2:3][CH:1]=C=[S:2] ([1,3] shift of a group): broken S2–C3; formed C1–C3; reaction energy -66 ± 2 kJ/mol, Ea = 279 ± 2 kJ/mol

C#C[S:1][CH2:2][C:3](C)(C)[CH3:4] → C#C[S:1][C:3](C)(C)[CH2:2][CH3:4] (rearrangement): broken S1–C2, C3–C4; formed S1–C3, C2–C4; reaction energy -4 ± 2 kJ/mol, Ea = 310 ± 2 kJ/mol

C#[C:1][S:2][CH2:3]C(C)(C)C → C#[CH:1].CC(C)(C)[CH:3]=[S:2] (loss of acetylene): broken C1–S2, C3–H4; formed C1–H4; reaction energy +97 ± 2 kJ/mol, Ea = 325 ± 9 kJ/mol

CC(C)(CS[C:2]#[CH:1])[CH3:3] → CC1(C)CS[C:2](=[CH2:1])[CH2:3]1 (rearrangement): broken C3–H4; formed C1–H4, C2–C3; reaction energy -151 ± 2 kJ/mol, Ea = 332 ± 9 kJ/mol

C[C:4](C)([CH2:3][S:2]C#[CH:1])[CH3:5] → C(=[CH:1][CH3:5])=[S:2].C[C:4](C)=[CH2:3] (fragmentation): broken S2–C3, C4–C5; formed C1–C5; reaction energy +33 ± 2 kJ/mol, Ea = 400 ± 2 kJ/mol